Loss of hydrogen: 10 computed examples (electronic energies, gas phase; products apart; closed-shell steps only; machine-learned potential, ±0.4 kcal/mol)

(reaction energy; kcal/mol)
- C1=CNC[SiH2]C1 → C1=C[SiH2]CN=C1.[H][H]: 32.8
- CC(O)C(Br)Br → CC(=O)C(Br)Br.[H][H]: 25.3
- CC[Si]1(CO)CC1 → CC[Si]1(C=O)CC1.[H][H]: 27.1
- CC[Si](C)(F)CN → CC[Si](C)(F)C=N.[H][H]: 32.9
- FC1=CNCN1 → Fc1c[nH][c-][nH+]1.[H][H]: 27.5
- O[C@@H]1O[C@H]2CC[C@@H]1O2 → O=C1O[C@H]2CC[C@@H]1O2.[H][H]: 15.2
- C/C(Cl)=C\NSN → C=C(Cl)/C=N/SN.[H][H]: 32.1
- C=C(CO)C(F)Cl → C=C(C=O)C(F)Cl.[H][H]: 23.3
- N/N=C(\N)O → N=NC(=N)O.[H][H]: 44.2
- FC1=CNCN1 → FC1=NCN=C1.[H][H]: 8.1